Calculated reactions (gas phase, no zero-point energy; closed-shell steps only)

reaction, barrier (kcal/mol)
CC1(C#N)CNOC1=O>>C=NOC(=O)C(C)C#N  111.8 ± 0.6
O=C=C1N[C@@H]1N1OCC[C@@H]1F>>O=C1[C@@H]2[C@@H](N3OCC[C@@H]3F)N12  54.7 ± 0.8
O=C=C1N[C@@H]1N1OCC[C@@H]1F>>O=C1[C@H]2[C@@H](N3OCC[C@@H]3F)N12  54.7 ± 0.8
CCc1c(C)c(C)cn1C>>CCC1=NC(C)C(C)=C1C  60.0 ± 0.7
CCc1c(C)c(C)cn1C>>CCC1(C)N=CC(C)=C1C  61.9 ± 0.7
CCc1c(C)c(C)cn1C>>CC1=C(C)C2(CC2)N(C)C1  84.3 ± 0.7
CCc1c(C)c(C)cn1C>>C=[N+]1CC(C)=C(C)[C-]1CC  94.9 ± 2.2